Calculated reaction energies (electronic energies, gas phase; reactants and products apart; ±0.7 kcal/mol)

product, reaction energy (kcal/mol)

# C#N.CC(C)CN=C=S
CC(C)/C=N\C(=S)C=N	+5.9
CC(C)/C=N/C(=S)C=N	+4.5
CC1C/N=C\S/C=N/C1	+16.1


# O.S=C=NCc1ccco1
O/C(S)=N\Cc1ccco1	-1.9
OC(=S)NCc1ccco1	-18.7
OC1CC=C(CN=C=S)O1	-4.2
O[C@H]1C=CO[C@@H]1CN=C=S	+3.5


# Fc1ccc(CN=C=S)cc1.O=[O+][O-]
FC1=C[C@H]2OOO[C@@]2(CN=C=S)C=C1	-24.3
FC1=CC=C(CN=C=S)[C@H]2OOO[C@@H]12	-22.0


# C/N=C(\N=C\O)C(C)Cl
C=N/C(=N\CO)C(C)Cl	+15.0
C=CC(=N/C)/N=C/O.Cl	+18.7
CNC(/N=C/O)=C(/C)Cl	+5.4
C=NC(=C\C)/N=C/O.Cl	+22.2
C=CCl.CN=C=NCO	+39.1
CN1/C(=N/CO)C1(C)Cl	+37.0


# NC[C@H]1CS[C@](O)(F)C(=O)O1
F.NCC1CSC(=O)C(=O)O1	+6.6
N/C=C\CSC(O)(F)C(=O)O	+4.5
NCC(CS)OC(=O)C(=O)F	+1.8
NC/C=C/SC(O)(F)C(=O)O	+12.1


# C=CC(=C)OC.FC(F)(F)CN=C=S
COC1=CCC(=S)N(CC(F)(F)F)C1	-30.6
C=CC(CC(=S)/N=C\C(F)(F)F)OC	+4.4
C=CC(C)(OC)C(=S)/N=C/C(F)(F)F	+1.4
C=C=C(CS/C=N/CC(F)(F)F)OC	+13.4